Calculated barriers (gas phase, no zero-point energy; relative to separate molecules; closed-shell steps only; from a machine-learned potential)

**C=C/C=C\C(=O)O.C=[N+]=[N-]**
- C=C[C@H]1CN=N[C@H]1C(=O)O: activation energy 12.0 ± 0.7 kcal/mol  ([3+2] cycloaddition)
- O=C(O)/C=C\C1CN=NC1: activation energy 13.2 ± 0.7 kcal/mol  ([3+2] cycloaddition)
- C=C[C@H]1N=NC[C@H]1C(=O)O: activation energy 13.6 ± 0.7 kcal/mol  ([3+2] cycloaddition)
- O=C(O)/C=C\C1CCN=N1: activation energy 16.8 ± 0.7 kcal/mol  ([3+2] cycloaddition)
- C=NN1CC1/C=C\C(=O)O: activation energy 26.1 ± 0.7 kcal/mol  ([2+1] cycloaddition)
- C=C/C=C\C1(O)CN=NO1: activation energy 31.1 ± 0.7 kcal/mol  ([3+2] cycloaddition)
- C=C[C@H]1[C@@H](C(=O)O)N1N=C: activation energy 32.4 ± 0.7 kcal/mol  ([2+1] cycloaddition)
- C=C/C=C\C1(O)N=NCO1: activation energy 32.5 ± 0.7 kcal/mol  ([3+2] cycloaddition)
**C/C=C/C(=O)O.c1ccncc1**
- C[C@H]1[C@@H]2C=C[C@@H](N=C2)[C@@H]1C(=O)O: activation energy 29.5 ± 0.9 kcal/mol  ([4+2] cycloaddition)
**C=CC/C=C/C**
- C=C[C@H]1C[C@H]1C: activation energy 56.5 ± 0.2 kcal/mol
- C[C@H]1C[C@H]2C[C@H]21: activation energy 66.0 ± 2.0 kcal/mol
- C=C[C@H]1C[C@@H]1C: activation energy 66.8 ± 0.3 kcal/mol
- C#CC.C=CC: activation energy 70.5 ± 0.2 kcal/mol  (loss of propene)
- C#C.C=CCC: activation energy 72.9 ± 0.3 kcal/mol  (loss of acetylene)
- C=C/C=C/CC: activation energy 77.9 ± 0.3 kcal/mol  ([1,3] hydrogen shift)
- C/C=C\C=C\C: activation energy 86.4 ± 0.3 kcal/mol  ([1,3] hydrogen shift)
- CC1C=CCC1: activation energy 103.1 ± 0.4 kcal/mol
- CC1=CCCC1: activation energy 104.2 ± 0.3 kcal/mol